Computed reactions, easiest found (gas phase, no zero-point energy; products apart; closed-shell steps only)

{"reactant": "C[C@H]1C=C(N)[C@@H](O)CN1", "reactions_kcal_mol": [{"product": "C[C@H]1CC(=N)[C@@H](O)CN1", "reaction_energy": -1.4, "barrier": 67.4, "error": 0.6, "type": "[1,3] hydrogen shift"}, {"product": "CNC(C)/C=C(/N)C=O", "reaction_energy": 14.4, "barrier": 104.0, "error": 0.6}, {"product": "CC(C=C=N)NC[CH-][OH2+]", "reaction_energy": 106.6, "barrier": 108.7, "error": 0.7}]}

{"reactant": "C/C=C1/CONS1", "reactions_kcal_mol": [{"product": "C=C(CC)SN=O", "reaction_energy": 0.0, "barrier": 58.6, "error": 0.7}, {"product": "CC1CC1=S.N=O", "reaction_energy": 47.1, "barrier": 64.8, "error": 2.1}, {"product": "CCC12CON1S2", "reaction_energy": 16.4, "barrier": 87.1, "error": 0.5}]}

{"reactant": "CC1=NC(=S)CO1", "reactions_kcal_mol": [{"product": "CC(=O)/N=C1\\CS1", "reaction_energy": 19.0, "barrier": 32.9, "error": 0.5, "type": "[1,5] shift of a group"}, {"product": "Cc1nc(S)co1", "reaction_energy": -0.8, "barrier": 58.8, "error": 0.5, "type": "[1,3] hydrogen shift"}, {"product": "C=C1NC(=S)CO1", "reaction_energy": 5.8, "barrier": 72.9, "error": 0.5, "type": "[1,3] hydrogen shift"}, {"product": "C=C=NC(=S)CO", "reaction_energy": 39.8, "barrier": 84.1, "error": 0.5}, {"product": "C=C1N=C(S)CO1", "reaction_energy": 14.2, "barrier": 87.4, "error": 0.6, "type": "[1,5] hydrogen shift"}]}

{"reactant": "C=CC/N=C(/C)P", "reactions_kcal_mol": [{"product": "CC(=P)N1CC1C", "reaction_energy": 7.0, "barrier": 35.6, "error": 0.5}, {"product": "CC1=NCC(C)P1", "reaction_energy": -27.0, "barrier": 43.2, "error": 0.5}, {"product": "C=C.C=NC(C)=P", "reaction_energy": 23.3, "barrier": 50.5, "error": 2.1, "type": "loss of ethylene"}, {"product": "C=C(P)N1CC1C", "reaction_energy": 12.2, "barrier": 56.0, "error": 0.5}, {"product": "C=CCNC(=C)P", "reaction_energy": 3.0, "barrier": 64.5, "error": 0.5, "type": "[1,3] hydrogen shift"}, {"product": "CC1(P)CCC=N1", "reaction_energy": -21.1, "barrier": 64.8, "error": 0.6}, {"product": "CC1=[PH2]CCC=N1", "reaction_energy": 19.7, "barrier": 67.6, "error": 0.5}, {"product": "C#C.C=NC(C)P", "reaction_energy": 42.8, "barrier": 73.0, "error": 0.5, "type": "loss of acetylene"}, {"product": "CC1=NCCCP1", "reaction_energy": -24.6, "barrier": 73.3, "error": 0.5}]}

{"reactant": "C[C@]1(C#N)O[C@]2(C)CC[C@H]12", "reactions_kcal_mol": [{"product": "CC(=O)CC/C=C(\\C)C#N", "reaction_energy": -27.6, "barrier": 52.0, "error": 0.7}, {"product": "CC(=O)C#N.CC1=CCC1", "reaction_energy": 14.5, "barrier": 56.7, "error": 0.7, "type": "retro-[2+2] cycloaddition"}, {"product": "C=C1CC[C@@H]1[C@](C)(O)C#N", "reaction_energy": -5.4, "barrier": 61.8, "error": 0.7}]}

{"reactant": "CC1(C)OC2=C1C2(C)F", "reactions_kcal_mol": [{"product": "CC(C)=C1C(=O)C1(C)F", "reaction_energy": -56.1, "barrier": 6.8, "error": 0.7, "type": "ring opening"}]}

{"reactant": "O=C=C(Br)C1CC1", "reactions_kcal_mol": [{"product": "O=C1CCC=C1Br", "reaction_energy": -36.9, "barrier": 46.4, "error": 0.6, "type": "[1,3] shift of a group"}, {"product": "O=C=C=CCCBr", "reaction_energy": 1.7, "barrier": 64.7, "error": 2.1}, {"product": "C=CCC(Br)=C=O", "reaction_energy": -4.3, "barrier": 65.2, "error": 2.1}, {"product": "C=C(C)C(Br)=C=O", "reaction_energy": -11.1, "barrier": 71.5, "error": 2.1}, {"product": "O=C1[C@H](Br)[C@H]2C[C@@H]12", "reaction_energy": -5.4, "barrier": 88.6, "error": 0.5}]}

{"reactant": "CCSC(=S)C(F)F", "reactions_kcal_mol": [{"product": "C=C.FC(F)C(=S)S", "reaction_energy": 29.1, "barrier": 48.0, "error": 0.6, "type": "loss of ethylene"}, {"product": "CC=S.FC(F)C=S", "reaction_energy": 32.6, "barrier": 67.6, "error": 0.6}, {"product": "CCSC(S)=C(F)F", "reaction_energy": 14.3, "barrier": 69.0, "error": 0.6, "type": "[1,3] hydrogen shift"}]}